Loss of ethylene: 6 computed examples (gas phase, no zero-point energy; products apart, ions in contact; closed-shell steps only)

(barrier, reaction energy; kcal/mol)
CCN/C(C)=C(/C)Br → C=C.CC(=N)C(C)Br: 57.1 ± 0.6, 17.3 ± 0.6
CCC/C=C(/SC)C(=N)P → C=C.C=CC(SC)C(=N)P: 61.4 ± 0.7, 30.1 ± 0.7
CCC(=S)C1=NC1 → C=C.S=CC1=NC1: 70.7 ± 2.1, 31.9 ± 0.5
CCB1CCCCC1 → B1CCCCC1.C=C: 35.8 ± 0.6, 35.2 ± 0.6
CCC(C)(O)C#COC → C=C.COC=C=C(C)O: 51.8 ± 0.4, 14.7 ± 0.4
CCOP(=O)([O-])OC → C=C.COP(=O)([O-])O: 40.9 ± 0.6, 9.8 ± 0.6